Loss of water, calculated (gas phase, no zero-point energy; products apart; closed-shell steps only; machine-learned potential, ±0.6 kcal/mol)

(barrier, reaction energy; kcal/mol)
- OC[C@H]1N[C@H]1c1ccco1 → C=C1NC1c1ccco1.O: 83.0, 21.1
- O[C@H]1NCC[C@@H](Cl)[C@@H]1Cl → ClC1=CNCCC1Cl.O: 61.1, 12.0
- OCC[C@H]1N[C@@H]1C(F)F → C=C[C@H]1N[C@@H]1C(F)F.O: 71.2, 11.8
- BCC1(O)CC/C1=C\Cl → B/C=C1\CC\C1=C/Cl.O: 52.7, 7.6
- C#CC(C)(O)CN=C → C#C/C(C)=C\N=C.O: 69.4, 9.2
- CO[C@H]1COC[C@@H](CO)C1 → C=C1COCC(OC)C1.O: 77.8, 11.1
- C/C(=C/O)C(N)O → C/C(C=O)=C/N.O: 30.1, -0.4
- CC1(C)[C@H](CN)C[C@@H]1O → CC1(C)C=CC1CN.O: 75.4, 19.3
- C/C(=C\NP)C(C)O → C/C=C(C)\C=N\P.O: 72.6, 11.1
- OB(O)[C@H]1N[C@@H]1O → O.OB(O)C1C=N1: 71.5, 25.4